Calculated reactions, lowest barriers found (gas phase, electronic energies; products apart; ±0.7 kcal/mol)

CCOCC(=O)C(C)(O)Br

| product | barrier (kcal/mol) | reaction energy (kcal/mol) | kind |
|---|---|---|---|
| Br.CCOCC(=O)C(C)=O | 33 | +15 | loss of hydrogen bromide |
| C=C(O)C(C)(O)Br.CC=O | 60 | +14 | loss of acetaldehyde |
| CCOCC(C)(O)C(=O)Br | 60 | -3 |  |
| C=C(Br)C(=O)COCC.O | 82 | +23 | loss of water |
| CC(=O)Br.CCOCC=O | 84 | +14 |  |

O=C1NC([SiH3])(Cl)CC1(Cl)Cl

| product | barrier (kcal/mol) | reaction energy (kcal/mol) | kind |
|---|---|---|---|
| O=C1NC([SiH2]Cl)CC1(Cl)Cl | 26 | -37 |  |
| Cl.O=C1NC([SiH3])=CC1(Cl)Cl | 37 | +16 | loss of hydrogen chloride |
| Cl.O=C1NC(=[SiH2])CC1(Cl)Cl | 48 | +33 | loss of hydrogen chloride |
| OC1=NC([SiH3])(Cl)CC1(Cl)Cl | 54 | +11 | [1,3] hydrogen shift |
| Cl.O=C1NC([SiH3])(Cl)C=C1Cl | 57 | +11 | loss of hydrogen chloride |

C[SiH2]OC(=O)/C(C)=C(/F)S

| product | barrier (kcal/mol) | reaction energy (kcal/mol) | kind |
|---|---|---|---|
| C[SiH2]O/C(O)=C(\C)C(F)=S | 5 | +2 | [1,5] hydrogen shift |
| C[SiH2]OC(=O)C(C)=C=S.F | 51 | +11 | loss of hydrogen fluoride |

C[SiH](S)C(C)(C)CNCS

| product | barrier (kcal/mol) | reaction energy (kcal/mol) | kind |
|---|---|---|---|
| C[SiH](S)C(C)(C)C[NH2+]C[S-] | 31 | +13 | [1,3] hydrogen shift |
| C=NCC(C)(C)[SiH](C)S.S | 36 | +15 | loss of hydrogen sulfide |
| C.CC1(C)C[NH+](CS)[SiH]1[S-] | 53 | +10 | loss of methane |
| CC(C)CNCS[SiH](C)S | 58 | -17 |  |